Isomers, calculated energies in kcal/mol (gas phase, electronic energies; best shapes found; ±0.6 kcal/mol)

| isomer | energy |
|---|---|
| C=C(C)[C@H]1CC[C@H](O)CC1 | 0.0 |
| C=C(C)C(CC)CCC=O | 12.5 |
| C=CC(O)CCC=C(C)C | 21.4 |

---

| isomer | energy |
|---|---|
| C=C(C)[Si@H]1C[C@H](C)C1 | 0.0 |
| C[C@@H]1C[Si@@H]2[C@H]1C2(C)C | 18.2 |
| C=[SiH]C(C)(C)/C=C/C | 25.6 |

---

| isomer | energy |
|---|---|
| C=C1[C@@H](S)[C@@H]1N=C=O | 0.0 |
| C=C=C(S)/C=N\C=O | 6.9 |
| C#CC(S)/C=N/C=O | 12.4 |
| N#COCC1=CC1S | 36.9 |

---

| isomer | energy |
|---|---|
| BrCC1COCS1 | 0.0 |
| BrC1COCSC1 | 1.8 |
| C=C(Br)CSCO | 12.7 |

---

| isomer | energy |
|---|---|
| C[C@@H]1NO[C@]2(Cl)C(=O)CS[C@H]12 | 0.0 |
| O[C@]12CS[C@@H]3[C@H](C1)NO[C@@]32Cl | 2.4 |
| C[C@@H]1NO[C@]2(Cl)C(O)=CS[C@H]12 | 5.1 |

---

| isomer | energy |
|---|---|
| O=C(F)[C@@]1(S)CCP[C@H]1S | 0.0 |
| O=C(F)C(S)CCPC=S | 15.6 |
| FC1=C(S)CCPC(S)O1 | 33.0 |
| O/C(F)=C(/S)CCPC=S | 38.2 |